Loss of methylamine, calculated (electronic energies, gas phase; products apart; closed-shell steps only; from a machine-learned potential, ±0.6 kcal/mol)

barrier, reaction energy in kcal/mol
- N#CC(S)CN → CN.N#CC=S: 77.7, 29.8
- CCC(O)(NC)ONC → CCC(=O)ONC.CN: 40.0, 1.7
- CNN(C)C(C)N → C=NC(C)N.CN: 74.8, -3.9
- CSC(C#N)CCN → C=C(C#N)SC.CN: 84.2, 25.7
- CN[C@@H](C)[C@H](C)CCl → C=CC(C)CCl.CN: 69.3, 20.1
- CNCC(C)P(N)SC → C=C(C)P(N)SC.CN: 58.6, 16.1